Computed reactions, easiest found (gas phase, no zero-point energy; products apart; closed-shell steps only; machine-learned potential, ±3 kJ/mol)

reaction, barrier, reaction energy (kJ/mol)
CC(CBr)([SiH2]N)C(=O)Cl>>CC(=C=O)CBr.N[SiH2]Cl,106,10
CC(CBr)([SiH2]N)C(=O)Cl>>CC(Cl)(CBr)[SiH2]N.[C-]#[O+],265,47
CC(CBr)([SiH2]N)C(=O)Cl>>CC(Cl)([SiH2]N)C(=O)CBr,282,35
CC(CBr)([SiH2]N)C(=O)Cl>>CC(CBr)C(=O)Cl.N=[SiH2],367,224
CC1=CNCC(=O)C1(C)C>>CC1C=[NH+]C=C([O-])C1(C)C,184,61
C[O+](CCl)[B-](F)(F)F>>CF.FB(F)OCCl,265,79
C[O+](CCl)[B-](F)(F)F>>C=[O+][B-](F)(F)F.CCl,267,55
C[O+](CCl)[B-](F)(F)F>>COB(F)F.FCCl,270,117
C[O+](CCl)[B-](F)(F)F>>COC(Cl)B(F)F.F,354,186
C[O+](CCl)[B-](F)(F)F>>F.FB(F)COCCl,386,181